Computed activation energies (gas phase, no zero-point energy; relative to the pair in contact; machine-learned potential, ±0.9 kcal/mol)

Start: C=[N+]([O-])[O-].CP(C)C1C=CCC1
→ CP(C)[C@H]1CC[C@@H]([O-])[C@H]1CN=O: barrier 34.6 kcal/mol